Addition, calculated barrier and reaction energy (gas phase, electronic energies; relative to separate molecules; closed-shell steps only; ±0.8 kcal/mol)

barrier, reaction energy in kcal/mol
NN[C]C1=CC1.O=NCC1CS1 | NN[C]C1(O/N=C/C2CS2)CC1 | 9.1 | -60.4
O=CC1SC1=O.OC(S)C#CS | O=C1S[C@H]1[C@H](O)C(=C=S)[C@H](O)S | 10.9 | -31.6
C=CN(C)O.NCCC1=CN1 | C[C@H]([C@@H]1N=C1CCN)N(C)O | 16.8 | -57.5
O=C=C/C=C\Cl.OC1=C(O)NC1 | O=C=CC[C@H](Cl)[C@@]1(O)CN=C1O | 21.6 | -41.4
C#COC=S.CC(=N)Cl | C#COC(S)NC(=C)Cl | 31.6 | -3.8
N#CC1(F)CN1.NCNOCN | N=C(NCONCN)C1(F)CN1 | 53.4 | -20.2